Calculated relative energies of isomers, kcal/mol (gas phase, electronic energies; best shapes found; from a machine-learned potential, ±0.8 kcal/mol)

NC(=O)COC(=O)CON=O  0.0
O=NOCC1(O)NC(=O)CO1  5.4
O=NOCC(=O)NC(=O)CO  7.9
N=C(O)COC(=O)CON=O  12.2
N=C1COC(O)(CON=O)O1  21.0
N/C(O)=C\OC(=O)CON=O  25.1
NC(=O)CO/C(O)=C\ON=O  26.2